Calculated reaction path (gas phase, electronic energies; ±2 kJ/mol)

C[Si](C)(C)CP[SiH3] → C.C[Si]1(C)CP1[SiH3] (loss of methane)

Start (Å)
P -0.2 1.1 2.1
C 0.4 -0.4 1.2
Si 1.5 2.5 1.7
Si -0.4 -0.8 -0.5
C 0.3 -2.4 -1.1
C -2.2 -0.8 -0.3
C 0.1 0.6 -1.7
H -1.0 1.7 1.0
H 0.1 -1.2 1.9
H 1.5 -0.4 1.1
H 2.0 2.4 0.2
H 1.1 3.9 2.0
H 2.6 2.1 2.5
H -0.0 -3.2 -0.4
H -0.1 -2.6 -2.1
H 1.4 -2.4 -1.1
H -2.7 -1.2 -1.3
H -2.7 0.1 -0.0
H -2.5 -1.6 0.4
H 1.2 0.6 -1.8
H -0.3 0.4 -2.7
H -0.2 1.6 -1.4

Saddle point (Å), 301 kJ/mol above the start
P -0.2 1.1 1.9
C 0.8 -0.4 1.4
Si 1.3 2.6 1.5
Si 0.1 -0.7 -0.3
C -0.1 -2.4 -0.9
C -2.3 -0.5 -0.1
C 0.4 0.5 -1.6
H -1.5 0.2 0.4
H 0.6 -1.3 2.0
H 1.9 -0.2 1.3
H 1.8 2.7 0.0
H 0.8 4.0 1.8
H 2.6 2.4 2.2
H -0.6 -3.1 -0.2
H -0.7 -2.5 -1.8
H 0.9 -2.8 -1.1
H -2.2 -0.7 -1.2
H -3.1 0.2 0.1
H -2.4 -1.4 0.4
H 1.5 0.3 -2.0
H -0.2 0.3 -2.5
H 0.3 1.5 -1.3

Product (Å), +76 kJ/mol from the start
P 0.2 0.5 1.7
C 1.9 -0.6 1.3
Si 1.1 2.5 1.3
Si 0.8 -0.5 -0.2
C -0.1 -2.1 -0.6
C -3.5 -0.4 -0.1
C 1.4 0.3 -1.7
H -2.7 0.1 0.3
H 1.9 -1.4 1.9
H 2.8 0.0 1.3
H 2.3 2.5 0.4
H 0.0 3.3 0.6
H 1.5 3.1 2.6
H -0.4 -2.6 0.3
H -1.0 -1.9 -1.2
H 0.5 -2.8 -1.2
H -3.4 -0.5 -1.2
H -4.4 0.1 0.2
H -3.6 -1.4 0.3
H 2.0 -0.3 -2.3
H 0.5 0.7 -2.3
H 2.0 1.2 -1.5

Changing bonds at start, saddle and product (Å; atoms numbered as listed): P1–H8 1.42, 2.21, 3.22; Si4–C6 1.87, 2.34, 4.33; P1–Si4 3.17, 2.86, 2.20; C6–H8 3.12, 1.17, 1.09


NC(N)OC#CCS → NC=[NH2+].[O-]C#CCS (dissociation)

Start (Å)
N 2.0 -0.8 0.7
C 1.7 -1.1 -0.6
N 0.7 -2.1 -0.7
O 1.3 0.2 -1.4
C 0.2 0.7 -0.9
C -0.8 1.2 -0.4
C -2.1 1.7 0.2
S -2.7 0.6 1.6
H 2.7 -0.1 0.8
H 1.2 -0.6 1.3
H 2.5 -1.3 -1.2
H 0.4 -2.2 -1.7
H -0.2 -1.8 -0.1
H -2.0 2.7 0.5
H -2.9 1.6 -0.5
H -1.7 1.0 2.4

Saddle point (Å), 22 kJ/mol above the start
N 2.0 -0.7 0.7
C 1.6 -1.2 -0.5
N 0.5 -1.8 -0.6
O 1.4 0.6 -1.5
C 0.3 0.9 -1.0
C -0.7 1.0 -0.3
C -2.0 1.4 0.2
S -2.6 0.4 1.6
H 2.8 -0.2 0.7
H 1.2 -0.3 1.2
H 2.4 -1.5 -1.2
H 0.2 -2.1 -1.6
H -0.3 -1.3 -0.2
H -2.1 2.5 0.5
H -2.8 1.3 -0.5
H -1.7 0.8 2.5

Product (Å), +1 kJ/mol from the start
N 1.8 -0.5 0.5
C 1.5 -1.5 -0.2
N 0.4 -1.6 -0.9
O 0.8 1.9 -2.1
C 0.0 1.6 -1.3
C -0.6 1.0 -0.3
C -1.8 1.2 0.5
S -2.1 -0.1 1.7
H 2.6 -0.4 1.0
H 1.1 0.3 0.4
H 2.2 -2.4 -0.2
H 0.2 -2.5 -1.4
H -0.2 -0.8 -0.9
H -1.8 2.2 1.0
H -2.7 1.1 -0.1
H -1.0 0.2 2.5

Changing bonds at start, saddle and product (Å; atoms numbered as listed): C2–O4 1.53, 2.18, 4.04


C=C(SCCl)N(C)O → C/C(SCCl)=[N+](/C)[O-] ([1,4] hydrogen shift)

Start (Å)
C 0.9 1.8 1.0
C 0.1 0.8 0.4
S -1.5 1.1 -0.1
C -1.4 0.7 -1.9
Cl -1.8 -1.0 -2.3
N 0.6 -0.5 0.2
C -0.1 -1.6 0.7
O 2.0 -0.7 0.6
H 0.4 2.7 1.0
H 1.9 1.6 1.3
H -2.1 1.3 -2.4
H -0.4 0.8 -2.2
H -0.1 -1.6 1.8
H -1.2 -1.6 0.4
H 0.3 -2.6 0.4
H 2.0 -0.6 1.5

Saddle point (Å), 101 kJ/mol above the start
C 1.3 1.2 0.3
C 0.2 0.3 0.3
S -1.5 0.8 -0.1
C -1.3 1.2 -1.8
Cl -1.1 -0.1 -2.9
N 0.4 -0.8 0.9
C -0.5 -1.9 1.2
O 1.6 -0.9 1.4
H 1.1 2.3 0.2
H 2.1 0.9 -0.3
H -2.2 1.8 -2.1
H -0.4 1.9 -1.9
H -0.6 -1.9 2.3
H -1.4 -1.7 0.7
H -0.1 -2.8 0.9
H 1.8 0.3 1.3

Product (Å), -38 kJ/mol from the start
C 1.4 1.3 0.4
C 0.2 0.3 0.5
S -1.4 0.9 0.1
C -1.3 1.2 -1.6
Cl -1.0 -0.3 -2.6
N 0.5 -0.9 0.9
C -0.6 -2.0 1.0
O 1.6 -1.3 1.2
H 1.1 2.2 0.1
H 2.1 0.9 -0.2
H -2.2 1.6 -2.0
H -0.4 1.8 -1.8
H -0.8 -2.1 2.0
H -1.4 -1.7 0.4
H -0.1 -2.8 0.6
H 1.8 1.3 1.4

Bond lengths, start to saddle to product (Å; atoms in order): O8–H16 0.97, 1.22, 2.61; C1–H16 2.67, 1.45, 1.09